Computed reactions, easiest found (gas phase, no zero-point energy; products apart)

**COC(Cl)COC(N)=O**
1. CO/C=C/OC(N)=O.Cl; ΔE = 24.9 ± 0.6 kcal/mol, barrier 48.4 ± 0.6 kcal/mol  (loss of hydrogen chloride)
2. COC(Cl)COC(=N)O; ΔE = 21.2 ± 0.6 kcal/mol, barrier 53.9 ± 0.6 kcal/mol  ([1,3] hydrogen shift)
3. COC(Cl)CO.N=C=O; ΔE = 22.1 ± 0.6 kcal/mol, barrier 56.6 ± 0.6 kcal/mol  (loss of isocyanic acid)
4. C=C(Cl)OC.NC(=O)O; ΔE = 15.4 ± 0.6 kcal/mol, barrier 59.3 ± 0.6 kcal/mol
5. COCC(Cl)OC(N)=O; ΔE = 4.3 ± 0.6 kcal/mol, barrier 74.3 ± 0.6 kcal/mol
6. CCl.NC(=O)OCC=O; ΔE = 9.8 ± 0.6 kcal/mol, barrier 77.3 ± 0.6 kcal/mol  (loss of chloromethane)
7. CO.NC(=O)O/C=C/Cl; ΔE = 24.2 ± 0.6 kcal/mol, barrier 83.0 ± 0.6 kcal/mol  (loss of methanol)
**CC(N)(Cl)OOCCl**
1. CC(=N)OOCCl.Cl; ΔE = 11.8 ± 0.6 kcal/mol, barrier 15.5 ± 0.6 kcal/mol  (loss of hydrogen chloride)
2. CC(=N)Cl.OOCCl; ΔE = 15.2 ± 0.6 kcal/mol, barrier 49.3 ± 0.6 kcal/mol
3. CC(N)=O.Cl.O=CCl; ΔE = -59.8 ± 0.6 kcal/mol, barrier 51.5 ± 2.1 kcal/mol
4. CC(N)(O)Cl.O[C]Cl; ΔE = -9.4 ± 0.6 kcal/mol, barrier 63.1 ± 0.6 kcal/mol
**C=C(C)C(CC)(OC)PCl**
1. CCC1(OC)P(Cl)C1(C)C; ΔE = -7.2 ± 0.7 kcal/mol, barrier 45.4 ± 0.7 kcal/mol
2. C=O.CCC(PCl)=C(C)C; ΔE = 6.0 ± 0.7 kcal/mol, barrier 50.3 ± 0.7 kcal/mol  (loss of formaldehyde)
3. C=C(C)/C(CC)=P\Cl.CO; ΔE = 8.7 ± 0.7 kcal/mol, barrier 54.3 ± 0.7 kcal/mol  (loss of methanol)
4. C=C(C)/C(CC)=P/Cl.CO; ΔE = 6.2 ± 0.7 kcal/mol, barrier 54.5 ± 0.8 kcal/mol  (loss of methanol)
5. C=C(C)/C(OC)=P\Cl.CC; ΔE = 14.7 ± 0.7 kcal/mol, barrier 83.9 ± 0.9 kcal/mol  (loss of ethane)